Loss of hydrogen chloride, calculated (gas phase, electronic energies; products apart; closed-shell steps only; ±3 kJ/mol)

reaction energy in kJ/mol
C=C(C)NC(Cl)/C(C)=C/C → C=C(C)/N=C\C(C)=C\C.Cl: +76
OC(Cl)C1=C(S)CCC1 → Cl.O/C=C1/CCCC1=S: +14
C=CNC(Cl)(Cl)C(C)(C)C=C → C=C/N=C(\Cl)C(C)(C)C=C.Cl: +32
NC(Cl)OC#CO → Cl.N=COC#CO: +46
C=C/C(C)=C(\C)C(S)Cl → C=C/C(C)=C(\C)C=S.Cl: +40
C=CC(O)(Cl)/C=N\OC → C=CC(=O)/C=N\OC.Cl: +35
C=C(C)NC(Cl)/C(C)=C/C → C=C/C(C)=C\NC(=C)C.Cl: +67
C/C(C#N)=N\C(C)Cl → C=C(C#N)/N=C/C.Cl: +50
C=CCC(Cl)SC → C=C/C=C/SC.Cl: +47
NN(N)CC(=O)Cl → Cl.NN(N)C=C=O: +139
CC(Cl)(CO)CP1CC1 → C/C(=C\O)CP1CC1.Cl: +80
NN1COC1Cl → C1OC2NN12.Cl: +122
C[C@H](N)C[C@H](F)Cl → CC(N)/C=C/F.Cl: +90
[SiH3]C1(Cl)CCCCC1 → Cl.[SiH2]=C1CCCCC1: +156
C[SiH](C)C/C=C(\Cl)CO → C[SiH](C)CC=C=CO.Cl: +133